Isomers, calculated energies in eV (gas phase, electronic energies; best shapes found; from a machine-learned potential)

CSCNC(=O)CP(=O)(O)O < CSCN/C(O)=C/P(=O)(O)O < CSC/N=C(\O)CP(=O)(O)O < CSCN/C(O)=C\P(=O)(O)O < CSCNC(=O)C=P(O)(O)O
0.00, 0.65 ± 0.03, 0.69 ± 0.03, 0.94 ± 0.03, 1.48 ± 0.03

---

CC1=C(C)CCC=C1 < C[C@H]1C=CC=C[C@@H]1C < CC1=C[C@@H]2C[C@@H]2[C@@H]1C
0.00, 0.08 ± 0.01, 0.52 ± 0.01

---

O=c1cc(C2CC2)[nH]c(=O)[nH]1 < O=c1cc(C2CC2)nc(O)[nH]1 < O=C1CC(C2CC2)=NC(=O)N1 < N=C(O)/C=C(\N=C=O)C1CC1 < O=C1CC(C2CC2)=[NH+]C([O-])=N1
0.00, 0.37 ± 0.03, 0.52 ± 0.03, 1.63 ± 0.03, 1.74 ± 0.03

---

C[C@@H](N)[C@@H]1COCN1C < C=C(C(C)N)N(C)CO < C[C@@H]1N[C@@]1(C)N(C)CO < C[C-](C(C)N)/[N+](C)=C\O
0.00, 0.02 ± 0.03, 0.63 ± 0.03, 1.47 ± 0.03

---

CC(N)SC1=NC/C1=C\N < C/N=C1/CN=C1SC(C)N < C[C@@H](N)SC1=NC[C@@]12CN2 < C=[NH+][C-]1CN=C1SC(C)N < CC(N)SC1=NC=C1CN
0.00, 0.28 ± 0.03, 0.72 ± 0.03, 1.50 ± 0.03, 1.66 ± 0.03

---

OC1=NC(F)CO1 < OC1(F)N=CCO1 ≈ N=CCOC(=O)F < O=C(F)/N=C\CO < O=CC/N=C(/O)F < O=CC/N=C(\O)F
0.00, 0.16 ± 0.02, 0.16 ± 0.02, 0.33 ± 0.02, 0.48 ± 0.02, 0.51 ± 0.02

---

CC(C)CC(=O)NC[N+](=O)[O-] < CC(C)CC(=O)NCON=O < CC(C)CC(=O)N/C=[N+](\[O-])O < CC(C)/C=C(/[O-])NC[N+](=O)O
0.00, 0.06 ± 0.03, 0.54 ± 0.03, 2.54 ± 0.09

---

N#CCC1NC(=O)NC1=O < N#CCCNC(=O)N=C=O < N#CCC1N=C(O)NC1=O < N#CCC(N=C=O)C(N)=O < N#CCC1NC(=O)N=C1O < N#CCC1NC(O)=NC1=O < N=C1CC2C(=O)NC(=O)N12 < N#CCc1[nH]c(=O)[nH]c1O < N#CCC(N)C(=O)N=C=O < N=C=CC1NC(=O)NC1=O < N#C/C=C/C(=O)NC(=N)O < [NH+]#CCC1NC(=O)N=C1[O-]
0.00, 0.58 ± 0.03, 0.64 ± 0.03, 0.69 ± 0.03, 0.72 ± 0.03, 0.74 ± 0.03, 1.02 ± 0.03, 1.04 ± 0.03, 1.10 ± 0.03, 1.15 ± 0.03, 1.37 ± 0.03, 3.03 ± 0.03

---

Cc1cc(=O)[nH]c(=O)[nH]1 < Cc1cc(O)nc(=O)[nH]1 < CC1=NC(=O)NC(=O)C1 < CC1=CC(=O)[NH2+]C([O-])=N1
0.00, 0.48 ± 0.03, 0.66 ± 0.03, 1.95 ± 0.03

---

CS(=O)C1NC(=O)NC1=O < CS(=O)C1N=C(O)NC1=O < CS(=O)C1NC(O)=NC1=O < O=C1NC2(O)CS(=O)C1N2 < C[S+](O)c1[nH]c(=O)[nH]c1[O-] < [CH2-][S+](O)C1NC(=O)NC1=O < C[S+](O)C1NC(=O)N=C1[O-] < [CH2-][S+]1OC2(O)NC(=O)NC12
0.00, 0.71 ± 0.03, 0.74 ± 0.03, 0.91 ± 0.03, 1.06 ± 0.03, 1.27 ± 0.03, 1.66 ± 0.03, 1.68 ± 0.03